[R]NC(=S)NCCO ([1,3] hydrogen shift): calculated barriers against R (gas phase, no zero-point energy; lowest routes found; ±0.6 kcal/mol)

R = methyl: CNC(=S)NCCO → C/N=C(\[S-])[NH2+]CCO

barrier, kcal/mol
C=CCNC(=S)NCCO → C=CC/N=C(\[S-])[NH2+]CCO: 44.0
NCNC(=S)NCCO → NC/N=C(\[S-])[NH2+]CCO: 44.9
CNC(=S)NCCO → C/N=C(\[S-])[NH2+]CCO: 46.7
NC(=S)NCCO → N=C([S-])[NH2+]CCO: 47.4
OCCNC(=S)NCl → OCC[NH2+]/C([S-])=N/Cl: 47.5